Computed reactions, easiest found (gas phase, electronic energies; reactants and products apart; closed-shell steps only; from a machine-learned potential)

reaction, barrier, reaction energy (kcal/mol)
F[C@@]12B[C@@H]1C2.OCO/C=N/O>>OCOB[C@@H]1C[C@]1(F)/C=N/O  31.0 ± 0.9  -69.6 ± 0.8
C1=C2OCCCC2CSN1>>C=CCC1CSNCC1=O  58.8 ± 0.7  -0.1 ± 0.7
C1=C2OCCCC2CSN1>>C=CCC1CSNC=C1O  77.8 ± 0.7  12.8 ± 0.7
O/N=C1\C2CN12.O=CO>>OC(O)O/N=C1\C2CN12  38.1 ± 0.6  -2.6 ± 0.6
O/N=C1\C2CN12.O=CO>>O=N[C@@]1(C(O)O)[C@H]2CN21  41.4 ± 0.6  2.6 ± 0.6
O/N=C1\C2CN12.O=CO>>O.O=CO/N=C1\C2CN12  42.4 ± 0.6  2.2 ± 0.6
O/N=C1\C2CN12.O=CO>>O=N[C@@]1(C(O)O)[C@@H]2CN21  43.3 ± 0.7  14.0 ± 0.6
CC1(C)N=CCNO1>>CC(C)(O)/N=C\C=N  62.2 ± 2.1  -22.3 ± 0.6
CC1(C)N=CCNO1>>C.CC1=NC=CNO1  79.8 ± 0.6  16.6 ± 0.6
CCC(O)(CF)OCS>>C=S.CCC(O)(O)CF  40.4 ± 0.6  14.8 ± 0.6
CCC(O)(CF)OCS>>CCC(=O)CF.OCS  46.2 ± 0.6  8.9 ± 0.6
CCC(O)(CF)OCS>>CC/C(=C\F)OCS.O  74.3 ± 0.6  20.9 ± 0.6
CNC#CCCS>>CN[C]C1CCS1  37.3 ± 0.5  7.0 ± 0.5
CNC#CCCS>>C=C=CNC.C=S  42.8 ± 0.5  26.0 ± 0.5
CNC#CCCS>>CNC1=CCCS1  56.0 ± 0.5  -37.0 ± 0.5
CNC#CCCS>>CN=C=CCCS  73.1 ± 0.5  -12.7 ± 0.5
C[C@@H]1SNN[C@H]2N[C@]21C>>C[C@H](SNN)[C@@]1(C)C=N1  62.7 ± 0.6  24.2 ± 0.6
C[C@@H]1SNN[C@H]2N[C@]21C>>C=C1[C@H](N)NNS[C@H]1C  74.1 ± 0.6  -9.4 ± 0.6
C[C@@H]1SNN[C@H]2N[C@]21C>>C[C@@H]1SNN=C[C@@]1(C)N  77.2 ± 0.7  -19.5 ± 0.6
C[C@@H]1SNN[C@H]2N[C@]21C>>C[C@@H]1NC=NNS[C@H]1C  88.3 ± 0.7  -18.7 ± 0.6
C[C@@H]1O[C@H](N)CN1C>>CC(N)N(C)CC=O  52.2 ± 0.6  10.9 ± 0.6
C[C@@H]1O[C@H](N)CN1C>>CC(O)N(C)CC=N  58.0 ± 0.6  13.5 ± 0.6
C[C@@H]1O[C@H](N)CN1C>>CC(O)N(C)/C=C\N  60.7 ± 0.6  11.6 ± 0.6
C[C@@H]1O[C@H](N)CN1C>>CC(O)N(C)/C=C/N  72.7 ± 0.6  12.4 ± 0.6
C[C@@H]1O[C@H](N)CN1C>>CC1OC=CN1C.N  75.5 ± 0.6  21.1 ± 0.6
CC(F)CC=O.C[Si]1=[NH+][CH-]C1O>>C[C@@H](CC=O)[Si@@](C)(F)[C@H](O)C=N  31.6 ± 2.2  -87.7 ± 0.8
CC(F)CC=O.C[Si]1=[NH+][CH-]C1O>>C[C@@H](F)C[C@@H](O)O[C@H]1[CH-][NH+]=[Si]1C  40.5 ± 0.8  -10.1 ± 0.8
CC(=O)P1CCCCC12BC2>>B/C=C1/CCCCP1C(C)=O  49.5 ± 0.8  -9.8 ± 0.8
CC(=O)P1CCCCC12BC2>>B1CC12CCCCP2.C=C=O  79.9 ± 0.8  31.4 ± 0.8
C=C[C@@H]1O[C@]1(C)N>>C=CC(O)C(C)=N  29.9 ± 0.5  -11.3 ± 0.5
C=C[C@@H]1O[C@]1(C)N>>C/C=C\OC(C)=N  37.4 ± 0.5  -15.2 ± 0.5
C=C[C@@H]1O[C@]1(C)N>>C=CCOC(C)=N  50.1 ± 2.1  -12.3 ± 0.5
CNC(O)[SiH3]>>CN.O=C[SiH3]  39.0 ± 0.4  17.3 ± 0.4
CNC(O)[SiH3]>>C/N=C\[SiH3].O  50.4 ± 0.4  9.8 ± 0.4
CNC(O)[SiH3]>>CNC=[SiH2].O  57.0 ± 0.4  24.9 ± 0.4